Computed reactions, easiest found (gas phase, electronic energies; reactants and products apart; closed-shell steps only; machine-learned potential)

Reactant: CN[C@@]1(O)OC[C@H]1Cl
Product: CNC(=O)C(Cl)CO
Reaction energy: -28.6 ± 0.6 kcal/mol
Barrier: 21.4 ± 0.6 kcal/mol

Reactant: CN[C@@]1(O)OC[C@H]1Cl
Product: CN.O=C1OCC1Cl
Reaction energy: 5.8 ± 0.6 kcal/mol
Barrier: 34.5 ± 0.6 kcal/mol

Reactant: CN[C@@]1(O)OC[C@H]1Cl
Product: CNC(=O)OCCCl
Reaction energy: -32.5 ± 0.6 kcal/mol
Barrier: 44.1 ± 0.6 kcal/mol

Reactant: CN[C@@]1(O)OC[C@H]1Cl
Product: C=CCl.CNC(=O)O
Reaction energy: -16.8 ± 0.6 kcal/mol
Barrier: 44.3 ± 0.6 kcal/mol

Reactant: CN[C@@]1(O)OC[C@H]1Cl
Product: C/N=C1\OCC1Cl.O
Reaction energy: 12.6 ± 0.6 kcal/mol
Barrier: 52.4 ± 0.6 kcal/mol

* * *

Reactant: C[C@@H]1C[C@@](N)(O)OCO1
Product: CC1CC(=N)OCO1.O
Reaction energy: 14.1 ± 0.6 kcal/mol
Barrier: 50.0 ± 0.6 kcal/mol

* * *

Reactant: NN[C@@H]1C[C@H]1OC(=O)S
Product: NN[C@@H]1C[C@H]1OC(O)=S
Reaction energy: 6.1 ± 0.6 kcal/mol
Barrier: 37.3 ± 0.6 kcal/mol

Reactant: NN[C@@H]1C[C@H]1OC(=O)S
Product: NN[C@@H]1C[C@H]1O.O=C=S
Reaction energy: -0.4 ± 0.6 kcal/mol
Barrier: 41.8 ± 0.6 kcal/mol

Reactant: NN[C@@H]1C[C@H]1OC(=O)S
Product: NNC1C=C1.O=C(O)S
Reaction energy: 38.7 ± 0.6 kcal/mol
Barrier: 64.3 ± 0.7 kcal/mol

Reactant: NN[C@@H]1C[C@H]1OC(=O)S
Product: NNC1=CC1.O=C(O)S
Reaction energy: 34.3 ± 0.6 kcal/mol
Barrier: 66.4 ± 0.7 kcal/mol

Reactant: NN[C@@H]1C[C@H]1OC(=O)S
Product: NNC(C=O)CC(=O)S
Reaction energy: -12.1 ± 0.6 kcal/mol
Barrier: 74.2 ± 0.6 kcal/mol

* * *

Reactant: C[C@@H]1CPS[C@H]1C
Product: CCC(C)CP=S
Reaction energy: 10.5 ± 0.5 kcal/mol
Barrier: 62.4 ± 2.1 kcal/mol

* * *

Reactant: CC(C)CN=S.CC1(S)ONS1
Product: CC(=O)S.CC(C)C/N=[S+]/N[S-]
Reaction energy: -50.2 ± 2.2 kcal/mol
Barrier: 2.9 ± 2.2 kcal/mol

* * *

Reactant: CC(=O)/[NH+]=C(/C)Cc1ccc(C#N)cc1
Product: CC(C)(Cc1ccc(C#N)cc1)NC#[O+]
Reaction energy: 14.5 ± 1.1 kcal/mol
Barrier: 71.4 ± 1.1 kcal/mol